Computed activation energies (electronic energies, gas phase)

reactant: C[C@]1(C=O)C(=S)[C@H]([SH:2])[NH:1]1
product: C[C@]1(C=O)C(=S)[C@H]([S-:2])[NH2+:1]1
bonds: broken S2–H3; formed N1–H3
barrier: 121 ± 3 kJ/mol

reactant: C[C@@:1]1(C=O)[NH:2][C@@H:3](S)[C:4]1=S
product: C[C:1](C=O)=[NH:2].S=[C:4]=[CH:3]S
bonds: broken C1–C4, N2–C3
barrier: 189 ± 9 kJ/mol

reactant: C[C@@]1(C=[O:1])N[C@@H:2](S)C1=S
product: CC1(C=[OH+:1])N[C:2](S)=C1[S-]
bonds: broken C2–H3; formed O1–H3
barrier: 221 ± 3 kJ/mol

reactant: C[C@@]1(C=O)[NH:1][C@@H](S)[C:2]1=[S:3]
product: C[C@@]1(C=O)[N:1]2[C@@H](S)[C@:2]12[SH:3]
bonds: broken N1–H4; formed N1–C2, S3–H4
barrier: 251 ± 3 kJ/mol